Reactions found by calculation (gas phase, no zero-point energy; products apart; closed-shell steps only; ±0.8 kcal/mol)

C/C([C:3](F)(Cl)[O:2][CH2:1]C)=[C:4](\C)N → C/C(=[C:3](/F)Cl)[CH:4](C)N.C[CH:1]=[O:2] (loss of acetaldehyde): broken C1–H5, O2–C3; formed C4–H5; barrier 60.4 kcal/mol; reaction energy 22.0 kcal/mol